Easiest reactions found, calculated (gas phase, no zero-point energy; machine-learned potential, ±3 kJ/mol)

# COCSC1=CSC2C=C12

| product | barrier (kJ/mol) | reaction energy (kJ/mol) | kind |
|---|---|---|---|
| COCSC(C=S)=C1C=C1 | 95 | 10 | ring opening |
| COC[C@@H]1S[C@@H]2C=C2C1=S | 213 | -4 | [1,3] shift of a group |
| COCSC1=C2C=C2SC1 | 309 | 61 | [1,5] hydrogen shift |
| COCSC1=C=C=CSC1 | 315 | 71 |  |